Lowest calculated barriers found (gas phase, no zero-point energy; relative to separate molecules)

reactant: C=CC=C.CCC1CO1
product: C/C=C\C[C@H](C)[C@H]1CO1
reaction energy: -94 ± 2 kJ/mol
barrier: 209 ± 9 kJ/mol

reactant: C=CC=C.CCC1CO1
product: C=C[C@H](C)[C@H]1O[C@@H]1CC
reaction energy: -105 ± 2 kJ/mol
barrier: 252 ± 8 kJ/mol

reactant: C=CC=C.CCC1CO1
product: C=C[C@H]1COC[C@H]1CC
reaction energy: -162 ± 2 kJ/mol
barrier: 253 ± 8 kJ/mol

reactant: C=CC=C.CC#CC1CO1
product: CC1=C(C2CO2)CC=CC1
reaction energy: -242 ± 2 kJ/mol
barrier: 103 ± 2 kJ/mol

reactant: C=CC=C.CC#CC1CO1
product: C=CC(C)C(C)=C=C1CO1
reaction energy: -55 ± 2 kJ/mol
barrier: 162 ± 2 kJ/mol

reactant: C=CC=C.CC#CC1CO1
product: C=C=CC/C(=C/C)C1CO1
reaction energy: -89 ± 2 kJ/mol
barrier: 179 ± 2 kJ/mol

reactant: C=CC=C.CC#CC1CO1
product: CC#CC1(C/C=C\C)CO1
reaction energy: -105 ± 2 kJ/mol
barrier: 213 ± 9 kJ/mol